Calculated relative energies of isomers, kcal/mol (gas phase, no zero-point energy; best shapes found; machine-learned potential, ±0.5 kcal/mol)

COC=[OH+] < C[OH+]C=O < C=[O+]CO < C[OH+][C]O < CO[C][OH2+]
0, 21, 22, 57, 58